Calculated start, saddle point and product (electronic energies, gas phase; from a machine-learned potential, ±3 kJ/mol)

CC1=C(C(C)(C)Br)CC1 → Br.C=C1CCC1=C(C)C (loss of hydrogen bromide)

Start (Å)
C 1.7 -1.8 0.4
C 0.5 -1.0 0.9
C -0.1 0.1 0.4
C -0.0 1.0 -0.8
C -1.3 1.6 -1.2
C 0.6 0.2 -2.0
Br 1.3 2.4 -0.4
C -1.1 0.2 1.5
C -0.4 -1.1 2.1
H 2.1 -2.3 1.3
H 1.4 -2.5 -0.3
H 2.5 -1.2 0.0
H -1.2 2.3 -2.0
H -2.1 0.8 -1.4
H -1.7 2.2 -0.3
H 0.7 0.9 -2.9
H -0.1 -0.6 -2.3
H 1.5 -0.2 -1.8
H -2.1 0.0 1.3
H -1.0 1.1 2.2
H -1.0 -2.0 2.2
H 0.2 -0.9 3.0

Saddle point (Å), 136 kJ/mol above the start
C 1.9 -1.2 0.5
C 0.5 -1.0 0.9
C -0.5 -0.3 0.3
C -0.6 0.3 -1.0
C -1.4 1.5 -1.2
C 0.1 -0.3 -2.2
Br 2.1 1.8 -0.3
C -1.2 0.0 1.6
C -0.1 -0.8 2.2
H 2.5 -1.7 1.2
H 2.1 -1.6 -0.5
H 2.1 -0.1 0.3
H -0.7 2.3 -1.2
H -2.0 1.4 -2.1
H -2.1 1.6 -0.4
H 0.7 0.5 -2.6
H -0.7 -0.6 -2.9
H 0.7 -1.1 -2.0
H -2.2 -0.3 1.7
H -1.1 1.1 1.8
H -0.4 -1.8 2.7
H 0.6 -0.3 2.9

Product (Å), +64 kJ/mol from the start
C 1.8 -1.6 0.5
C 0.7 -1.0 0.9
C -0.4 -0.1 0.2
C -0.7 0.2 -1.0
C -1.8 1.2 -1.3
C 0.1 -0.2 -2.2
Br 2.7 2.0 0.0
C -1.0 0.2 1.6
C 0.0 -0.8 2.3
H 2.4 -2.1 1.2
H 2.1 -1.6 -0.5
H 2.3 0.7 0.4
H -1.4 2.1 -1.8
H -2.5 0.7 -2.0
H -2.3 1.4 -0.4
H 0.8 0.6 -2.5
H -0.5 -0.4 -3.0
H 0.7 -1.1 -2.0
H -2.1 -0.1 1.7
H -0.9 1.2 1.9
H -0.4 -1.7 2.7
H 0.7 -0.3 3.0

Bond lengths, start to saddle to product (Å; atoms in order): C1-H12 1.09, 1.20, 2.37; C4-Br7 2.00, 3.19, 4.00; Br7-H12 3.83, 2.01, 1.43